Easiest reactions found, calculated (electronic energies, gas phase; closed-shell steps only; ±0.6 kcal/mol)

reaction, barrier, reaction energy (kcal/mol)
C=Cc1ccc(F)o1 -> FC1=CC2CC=C2O1 | 60 | 42
C=Cc1ccc(F)o1 -> C=C=C=C/C=C(\O)F | 71 | 37
C=Cc1ccc(F)o1 -> C=CC=C=CC(=O)F | 73 | 11
C=Cc1ccc(F)o1 -> FC12C=CC(=CC1)O2 | 80 | 66
C=Cc1ccc(F)o1 -> FC1C=CC2(C=C2)O1 | 100 | 40
CCc1ccc([SiH3])o1 -> CCC1=[O+]C([SiH2-])C=C1 | 70 | 41
CCc1ccc([SiH3])o1 -> CCC1=CC=C[SiH2]O1 | 82 | -27
CCc1ccc([SiH3])o1 -> CCC(=O)C=C=C[SiH3] | 85 | 25
CCc1ccc([SiH3])o1 -> [SiH3]C1C=CC2(CC2)O1 | 87 | 36
CCc1ccc([SiH3])o1 -> CC=C=C/C=C(\O)[SiH3] | 88 | 38
CCc1ccc([SiH3])o1 -> C/C=C1/C=CC([SiH3])O1 | 91 | 19
CCc1ccc([SiH3])o1 -> CC=C=CCC(=O)[SiH3] | 113 | 39
Cc1ccc(C(=O)OO)o1 -> CC1(OO)C=CC(=C=O)O1 | 91 | 44
Cc1ccc(C(=O)OO)o1 -> CC(=O)C=C=CC(=O)OO | 94 | 28